Lowest calculated barriers found (gas phase, electronic energies; reactants and products apart; closed-shell steps only; machine-learned potential)

Reactions of CC[C@H]1S[C@@H]1S.CNB1CC1C
- C=CC.CC[C@H]1SB(NC)[C@@H]1S: barrier 106 ± 4 kJ/mol   ΔE = -177 ± 4 kJ/mol
- C=CC.CC[C@H]1B(NC)S[C@@H]1S: barrier 137 ± 4 kJ/mol   ΔE = -163 ± 4 kJ/mol

Reactions of FC1=C2NC2C(CCl)=C1
- N=C1C=C(CCl)C=C1F: barrier 14 ± 3 kJ/mol   ΔE = -247 ± 3 kJ/mol
- Fc1[c-][nH+]cc(CCl)c1: barrier 96 ± 3 kJ/mol   ΔE = -204 ± 3 kJ/mol
- FC12C=C(CCl)C3[C-]1[NH+]32: barrier 108 ± 3 kJ/mol   ΔE = 92 ± 3 kJ/mol
- FC1=CC(CCl)=C2NC12: barrier 158 ± 3 kJ/mol   ΔE = -4 ± 3 kJ/mol
- FC1=CC2(CCl)C=[NH+][C-]12: barrier 176 ± 3 kJ/mol   ΔE = 71 ± 3 kJ/mol

Reactions of C/N=C1/CC1=S.O=C=NN1CC1
- C=NCN(C)C1(N=C=O)CC1=S: barrier 196 ± 4 kJ/mol   ΔE = -266 ± 4 kJ/mol

Reactions of C=C=C1CPCCC1=O
- C#CC1=C(O)CCPC1: barrier 181 ± 3 kJ/mol   ΔE = 14 ± 3 kJ/mol
- C=CC12CP1CCC2=O: barrier 236 ± 9 kJ/mol   ΔE = -78 ± 3 kJ/mol
- C=CC(=C)C(=O)CC=P: barrier 237 ± 3 kJ/mol   ΔE = 48 ± 3 kJ/mol